Isomers by computed energy, kJ/mol (gas phase, no zero-point energy; best shapes found; from a machine-learned potential, ±3 kJ/mol)

isomer,energy
CNN[C@H]1CSC[C@H]1C,0
CN/N=C(/C)C(C)CS,17
C=C(NNC)C(C)CS,60